Calculated reactions, lowest barriers found (gas phase, electronic energies; products apart; ±2 kJ/mol)

reactant: C[C@]1(F)NC[C@@H]1Cl
product: CC1=NCC1Cl.F
barrier: 188 kJ/mol
reaction energy: 59 kJ/mol